Isomers by computed energy, kJ/mol (gas phase, electronic energies; best shapes found)

COC1=C(Cl)[C@H](C)O[C@H]1O < CO/C(C=O)=C(\Cl)C(C)O < CO[C][C@H](Cl)[C@H](C)OC=O
0, 32 ± 3, 150 ± 3

---

C=C1C[C@H](N)[C@H](C)[C@H](O)C1=O < C=C1C[C@@H]2N[C@@]1(O)[C@@H](O)[C@H]2C < C=C(CC=N)C(=O)C(O)CC < C=C(C)C(=O)[C@@H](O)[C@@H](C)C=N < C=C(CC(N)CC)C(=O)C=O < C=CC(N)CC(=C)/C(O)=C/O < C[C@H]1[C@@H]2CC(=C(O)[C@H]1O)CN2
0, 17 ± 3, 62 ± 3, 63 ± 3, 70 ± 3, 133 ± 3, 138 ± 3

---

C/[O+]=C(\O)CCCl < C[OH+]C(=O)CCCl < CO/C([OH2+])=C/CCl
0, 78 ± 2, 179 ± 2

---

CC[C@]12CC[C@H](O1)[C@H](C)C2 < CC[C@@]1(O)CC=C[C@H](C)C1 < CCC1=C[C@@H](C)[C@@H](O)CC1 < C/C=C1/CC[C@H](O)[C@H](C)C1 < C/C=C1/C[C@@H](C)[C@H](CC)O1
0, 18 ± 2, 21 ± 2, 23 ± 2, 40 ± 2

---

CC1=CC(=S)CCC1N < CC#CC(S)C/C=C/N < CC1=C=C(S)CCC1N
0, 171 ± 3, 194 ± 3

---

C=P1(O)CCOCC1 < OCP1CCOCC1 < C=CP(CO)CCO
0, 27 ± 2, 75 ± 2

---

C/C=N/CNC(=S)OP < C/C=N/CSC(=N)OP < C=NC(C)SC(=N)OP < C=NCCSC(=N)OP
0, 39 ± 3, 55 ± 3, 61 ± 3

---

CC(O)(C#N)CO < C=C(N)C(=O)CO < N=C1CC1(O)CO < N[C@]12C[C@@]1(O)CO2
0, 15 ± 2, 172 ± 2, 181 ± 2

---

CCC[C@H](Cl)[C@H](C)[C@@H]1CS1 < CCC[C@H](Cl)[C@H](C)/C=C\S < CCC[C@H](Cl)[C@H](C)/C=C/S
0, 11 ± 3, 19 ± 3

---

O=S(=O)([O-])Oc1cccc[nH+]1 < O=S(=O)(O)Oc1ccccn1 < O=C1N=CC=CC1S(=O)(=O)O
0, 11 ± 3, 102 ± 3